Calculated reaction path (gas phase, no zero-point energy; ±0.5 kcal/mol)

CCO[C@@]1(C)C[C@H](O)C1 → C=C1CC(O)C1.CCO (loss of ethanol)

Reactant (Å):
C 2.082 -1.460 -2.098
C 0.829 -1.341 -1.264
O 1.091 -0.434 -0.208
C -0.064 0.014 0.473
C -0.813 -1.109 1.160
C -0.977 0.976 -0.340
C -0.904 1.978 0.835
O -2.001 1.890 1.730
C 0.281 1.187 1.407
H 2.909 -1.809 -1.484
H 2.352 -0.494 -2.520
H 1.929 -2.169 -2.910
H 0.545 -2.319 -0.865
H -0.006 -0.972 -1.870
H -1.631 -0.695 1.746
H -0.139 -1.648 1.826
H -1.232 -1.811 0.438
H -1.973 0.625 -0.608
H -0.458 1.349 -1.221
H -0.711 3.017 0.569
H -2.775 2.245 1.288
H 0.243 0.999 2.478
H 1.238 1.622 1.129

Transition state (Å), 72.6 kcal/mol above it:
C 2.420 -1.492 -1.912
C 1.099 -0.924 -1.432
O 1.186 -0.526 -0.087
C -0.472 -0.014 0.816
C -0.526 -1.266 1.466
C -1.389 0.591 -0.228
C -1.323 1.915 0.583
O -2.425 2.123 1.441
C -0.147 1.345 1.404
H 2.708 -2.349 -1.305
H 3.201 -0.739 -1.833
H 2.346 -1.812 -2.952
H 0.299 -1.670 -1.558
H 0.832 -0.055 -2.044
H -0.297 -1.285 2.523
H 0.625 -1.345 0.725
H -1.273 -1.972 1.127
H -2.370 0.128 -0.311
H -0.936 0.684 -1.212
H -1.105 2.811 -0.000
H -3.189 2.348 0.905
H -0.266 1.426 2.482
H 0.820 1.723 1.094

Product (Å), at +18.1 kcal/mol:
C 2.652 -1.098 -2.408
C 1.430 -1.376 -1.569
O 1.612 -0.741 -0.313
C -1.046 -0.102 1.247
C -1.119 -1.354 1.687
C -1.641 0.633 0.061
C -1.252 1.964 0.761
O -2.324 2.579 1.447
C -0.407 1.167 1.777
H 3.538 -1.513 -1.933
H 2.795 -0.025 -2.523
H 2.545 -1.543 -3.397
H 1.298 -2.454 -1.440
H 0.533 -0.990 -2.067
H -0.633 -1.651 2.605
H 0.877 -0.983 0.260
H -1.684 -2.104 1.150
H -2.705 0.491 -0.125
H -1.079 0.468 -0.859
H -0.713 2.685 0.148
H -2.925 2.949 0.798
H -0.599 1.419 2.817
H 0.661 1.220 1.567

Bond lengths, start to saddle to product (Å; atoms in order): O3–C4 1.41, 1.96, 3.15; C5–H16 1.09, 1.37, 2.48; O3–H16 2.67, 1.28, 0.96


C=C(C)[C@H]1C[C@@]1(C)C#N → CC1=C=NCC(C)=CC1 ([3,3] sigmatropic shift)

Reactant (Å):
C -1.351 -0.981 1.800
C -0.297 -0.279 1.384
C 0.252 0.890 2.149
C 0.422 -0.595 0.122
C -0.246 -1.264 -1.034
C 0.138 0.194 -1.150
C 1.287 0.589 -2.046
C -0.938 1.154 -1.083
N -1.777 1.951 -1.034
H -1.861 -0.726 2.717
H -1.728 -1.822 1.235
H 0.197 1.797 1.545
H -0.301 1.054 3.070
H 1.302 0.727 2.399
H 1.479 -0.798 0.245
H -1.298 -1.487 -0.945
H 0.328 -1.955 -1.633
H 2.067 -0.169 -1.993
H 1.711 1.543 -1.737
H 0.960 0.676 -3.081

Transition state (Å), 40.9 kcal/mol above it:
C -1.622 0.033 1.243
C -0.229 -0.212 1.335
C 0.558 0.525 2.387
C 0.444 -0.867 0.328
C -0.125 -1.320 -0.979
C -0.035 0.107 -1.494
C 1.175 0.643 -2.189
C -1.107 0.820 -1.077
N -2.019 1.015 -0.313
H -2.081 0.622 2.025
H -2.255 -0.757 0.864
H 0.523 1.602 2.202
H 0.154 0.350 3.382
H 1.601 0.217 2.383
H 1.527 -0.894 0.394
H -1.144 -1.692 -0.932
H 0.508 -2.024 -1.511
H 2.074 0.141 -1.836
H 1.289 1.712 -2.017
H 1.111 0.479 -3.266

Product (Å), at +25.0 kcal/mol:
C -1.100 0.865 1.241
C -0.112 -0.277 1.403
C 0.162 -0.593 2.848
C 0.492 -1.005 0.444
C 0.523 -0.922 -1.070
C -0.120 0.310 -1.678
C 0.486 1.027 -2.838
C -1.166 0.662 -0.968
N -1.909 0.669 0.015
H -0.580 1.826 1.216
H -1.774 0.872 2.096
H 0.512 0.297 3.376
H -0.748 -0.925 3.351
H 0.919 -1.368 2.952
H 1.113 -1.815 0.816
H 0.123 -1.850 -1.489
H 1.578 -0.902 -1.359
H 1.517 1.310 -2.622
H -0.074 1.927 -3.082
H 0.503 0.390 -3.725

Bond lengths, start to saddle to product (Å; atoms in order): C4–C6 1.52, 2.12, 2.57; C1–N9 4.10, 1.88, 1.48